Calculated reactions, lowest barriers found (gas phase, no zero-point energy; relative to separate molecules; products apart, ions in contact; from a machine-learned potential)

reaction, barrier, reaction energy (kcal/mol)
O=c1o[nH]nc1Cl.OCC(Cl)=C=S>>OC1(OCC(Cl)=C=S)ONN=C1Cl,38.6 ± 0.9,1.2 ± 0.9
O=c1o[nH]nc1Cl.OCC(Cl)=C=S>>O=C(OCC(Cl)=C=S)/C(Cl)=N\NO,39.8 ± 0.9,-1.3 ± 0.9
O=c1o[nH]nc1Cl.OCC(Cl)=C=S>>O/C=C(\Cl)C(=S)C1(O)ONN=C1Cl,45.8 ± 0.9,-19.4 ± 0.9
CC(=O)OC1C=C(N)C1>>C=C(N)/C=C/OC(C)=O,31.6 ± 0.6,-5.8 ± 0.6
CC(=O)OC1C=C(N)C1>>CC(=O)OC1(N)C=CC1,32.9 ± 0.7,3.3 ± 0.6
CC(=O)OC1C=C(N)C1>>C=C(O)OC1C=C(N)C1,73.3 ± 0.6,25.4 ± 0.6
CC(=O)OC1C=C(N)C1>>CC(=O)OC(C)C=C=N,92.2 ± 0.6,0.2 ± 0.6
CCN(S)OCS>>CCN=S.OCS,38.0 ± 0.5,-4.7 ± 2.1
CCN(S)OCS>>CCN=[SH+].[O-]CS,43.6 ± 2.1,38.9 ± 2.1
CCN(S)OCS>>C=O.CCN=[SH+].[SH-],45.8 ± 2.1,38.6 ± 2.1
CCN(S)OCS>>C=S.CCN(O)S,46.0 ± 0.5,19.9 ± 0.5
C[C@@]12NN1[C@@H]2F>>CC(=N)/N=C\F,28.3 ± 0.5,-58.5 ± 0.4
C[C@@]12NN1[C@@H]2F>>CC1(CF)N=N1,39.4 ± 0.4,-23.8 ± 0.4
C[C@@]12NN1[C@@H]2F>>CC1=[NH+][N-]C1F,48.7 ± 2.1,8.2 ± 0.5
C[C@@]12NN1[C@@H]2F>>CC12[NH2+]N1[C-]2F,63.1 ± 0.4,55.3 ± 0.4
C[C@@]12NN1[C@@H]2F>>C=C1NNC1F,69.8 ± 0.5,-15.4 ± 0.4